Isomers by computed energy, kJ/mol (gas phase, electronic energies; best shapes found)

| isomer | energy |
|---|---|
| Cc1ccc(CC(=O)N=[N+]=[N-])cc1 | 0 |
| Cc1ccc(Cc2nnno2)cc1 | 54 ± 4 |
| Cc1ccc(CC(=[N-])O)c([N+]#N)c1 | 189 ± 9 |

| isomer | energy |
|---|---|
| CC(C)(C)n1nccn1 | 0 |
| CC(C)(C)n1ccnn1 | 20 ± 3 |
| CC(C)(C)C1C=NN=N1 | 115 ± 3 |